Computed reactions, easiest found (gas phase, electronic energies; reactants and products apart; closed-shell steps only)

From C=NCC1CCC1
1. C1=CCC1.C=NC; barrier 58.7 ± 0.5 kcal/mol, ΔE 29.5 ± 0.5 kcal/mol
2. C=C.C=CCN=C; barrier 69.0 ± 2.1 kcal/mol, ΔE 23.5 ± 0.5 kcal/mol  (retro-[2+2] cycloaddition)
3. C=[NH+][CH-]C1CCC1; barrier 73.0 ± 0.5 kcal/mol, ΔE 31.4 ± 0.5 kcal/mol  ([1,2] hydrogen shift)
4. C=CC(C)CN=C; barrier 78.2 ± 2.1 kcal/mol, ΔE -4.2 ± 0.5 kcal/mol
5. C=NCC(=C)CC; barrier 78.7 ± 2.1 kcal/mol, ΔE -5.2 ± 0.5 kcal/mol
6. C1C[C@@H]2CNC[C@H]12; barrier 93.5 ± 0.5 kcal/mol, ΔE -13.9 ± 0.5 kcal/mol

* * *

From C#CC/C=N\C.CCO
1. C=C(C/C=N\C)OCC; barrier 46.5 ± 0.6 kcal/mol, ΔE -36.6 ± 0.6 kcal/mol  (addition)